C[Si](C)(C)C1=CC(=O)NC1=O with 6 partners: lowest computed barriers found (gas phase, electronic energies; reactants and products apart; machine-learned potential, ±4 kJ/mol)

| partner | products | barrier (kJ/mol) | reaction energy (kJ/mol) |
|---|---|---|---|
| ozone | C[Si](C)(C)[C@]12OOO[C@H]1C(=O)NC2=O | 15 | -206 |
| hydrogen bromide | C[Si](C)(C)C1=CC(=O)NC1(O)Br | 65 | 12 |
| hydroxyborane | C[Si](C)(C)C1(BO)CC(=O)NC1=O | 68 | -175 |
| performic acid | C[Si](C)(C)[C@]12O[C@H]1C(=O)NC2=O.O=CO | 91 | -174 |
| hydrogen cyanide | C[Si](C)(C)C1=CC(=O)N=C1OC=N | 143 | 66 |
| hydroxylamine | C[Si](C)(C)C1=CC(=O)NC1(O)NO | 163 | -9 |